Calculated reactions and barriers (gas phase, no zero-point energy; products apart; closed-shell steps only; ±3 kJ/mol)

reactant: COC([CH2:1]C(S(C)(=O)=O)[C:2](O)=[O:3])=[O:4]
product: COC1=[CH:1]C(S(C)(=O)=O)[C:2](O)([OH:3])[O:4]1
bonds: broken C1–H5; formed C2–O4, O3–H5
reaction energy: 121 kJ/mol
barrier: 246 kJ/mol

reactant: COC(=O)CC(C(=O)O)S(=O)([CH3:1])=[O:2]
product: COC(=O)CC(C(=O)O)S(=O)(=[CH2:1])[OH:2]
bonds: broken C1–H3; formed O2–H3
reaction energy: 193 kJ/mol
barrier: 273 kJ/mol

reactant: COC(=O)C[CH:1](C(O)=[O:2])S(C)(=O)=O
product: COC(=O)C[C:1](=C(O)[OH:2])S(C)(=O)=O
bonds: broken C1–H3; formed O2–H3
reaction energy: 50 kJ/mol
barrier: 300 kJ/mol

reactant: O=C(O)[CH:1](CCCl)[CH:2](F)[F:3]
product: O=C(O)/[C:1](CCCl)=[CH:2]/F.[FH:3]
bonds: broken C1–H4, C2–F3; formed F3–H4
reaction energy: 66 kJ/mol
barrier: 269 kJ/mol

reactant: OC([CH:2](C(F)F)[CH2:1][CH2:4]Cl)=[O:3]
product: Cl[CH:4]=[CH2:1].OC(=[CH:2]C(F)F)[OH:3]
bonds: broken C1–C2, C4–H5; formed O3–H5
reaction energy: 203 kJ/mol
barrier: 296 kJ/mol

reactant: OC([CH:1](CCCl)C(F)F)=[O:2]
product: OC(=[C:1](CCCl)C(F)F)[OH:2]
bonds: broken C1–H3; formed O2–H3
reaction energy: 77 kJ/mol
barrier: 307 kJ/mol

reactant: O=[C:2]([CH:1](CCCl)C(F)F)[OH:3]
product: FC(F)[CH2:1]CCCl.O=[C:2]=[O:3]
bonds: broken C1–C2, O3–H4; formed C1–H4
reaction energy: -34 kJ/mol
barrier: 314 kJ/mol

reactant: O=[C:2]([CH:1](CCCl)C(F)F)[OH:3]
product: O=[C:2]=[C:1](CCCl)C(F)F.[OH2:3]
bonds: broken C1–H4, C2–O3; formed O3–H4
reaction energy: 151 kJ/mol
barrier: 329 kJ/mol

reactant: O=[C:2]([CH:1](CCCl)C(F)F)[OH:3]
product: FC(F)[CH:1](CCCl)[OH:3].[O+]#[C-:2]
bonds: broken C1–C2, C2–O3; formed C1–O3
reaction energy: 104 kJ/mol
barrier: 464 kJ/mol